[1,5] shift of a group, calculated barrier and reaction energy (gas phase, electronic energies; closed-shell steps only)

barrier, reaction energy in eV
O=C1COC=C1Cl → O=C/C(Cl)=C1\CO1: 2.22 ± 0.02, +1.58 ± 0.02
NN1CC=C1C(=S)C=O → C=CC1=C(C=O)SN1N: 1.74 ± 0.09, -0.21 ± 0.03
C=C1C(O)=CC1Cl → OC1=C(CCl)C=C1: 2.34 ± 0.02, +1.58 ± 0.02
O=C(F)C1=NC=C2CC2C1 → O=C(F)C12CC=C(C=N1)C2: 3.03 ± 0.03, +1.15 ± 0.03
CC1=NC(C)(C)CC=C1 → CC1=CC(C)CC(C)=N1: 2.65 ± 0.03, -0.04 ± 0.03
COC1=CC(O)N=C1 → COc1ccn(O)c1: 2.84 ± 0.02, +1.28 ± 0.02